Computed reactions and their energies (gas phase, electronic energies; reactants and products apart; closed-shell steps only; machine-learned potential)

reactant: N#C/C(O)=N\CC(S)Cl
product: N#CC(=O)NCC(S)Cl
reaction energy: -12.0 ± 0.6 kcal/mol

reactant: N#C/C(O)=N\CC(S)Cl
product: Cl.N#C/C(O)=N\CC=S
reaction energy: +18.1 ± 0.6 kcal/mol

reactant: N#C/C(O)=N\CC(S)Cl
product: C#N.O=C=NCC(S)Cl
reaction energy: +3.3 ± 0.6 kcal/mol

reactant: N#C/C(O)=N\CC(S)Cl
product: C=NC(O)C#N.S=CCl
reaction energy: +36.0 ± 0.6 kcal/mol

reactant: N#C/C(O)=N\CC(S)Cl
product: OC1=NCC(Cl)SN[C]1
reaction energy: +40.2 ± 0.6 kcal/mol

reactant: N#C/C(O)=N\CC(S)Cl
product: C/N=C(/O)C#N.S=CCl
reaction energy: +23.4 ± 0.6 kcal/mol

reactant: N#C/C(O)=N\CC(S)Cl
product: N=C1C(O)=N[C@@H]1[C@@H](S)Cl
reaction energy: +17.5 ± 0.6 kcal/mol


reactant: CCS[C@@](C)(C=O)[C@@H](C)N
product: CC=N.CCS/C(C)=C/O
reaction energy: +26.2 ± 0.7 kcal/mol

reactant: CCS[C@@](C)(C=O)[C@@H](C)N
product: C/C(=C\O)C(C)N.CC=S
reaction energy: +30.3 ± 0.7 kcal/mol

reactant: CCS[C@@](C)(C=O)[C@@H](C)N
product: CCS[C@@]1(C)[C@H](O)N[C@@H]1C
reaction energy: +10.5 ± 0.7 kcal/mol

reactant: CCS[C@@](C)(C=O)[C@@H](C)N
product: CCSC(C)(CO)C(C)=N
reaction energy: +2.8 ± 0.7 kcal/mol

reactant: CCS[C@@](C)(C=O)[C@@H](C)N
product: C=CC(C)(C=O)SCC.N
reaction energy: +17.4 ± 0.7 kcal/mol

reactant: CCS[C@@](C)(C=O)[C@@H](C)N
product: CC=N.CCSC(C)C=O
reaction energy: +19.1 ± 0.7 kcal/mol


reactant: COC(C)(C)C(=C=CN)C=O
product: C=O.CC(C)=C(C=O)/C=C/N
reaction energy: -4.5 ± 0.8 kcal/mol

reactant: COC(C)(C)C(=C=CN)C=O
product: COC(C)(C)c1coc(N)c1
reaction energy: -31.8 ± 0.8 kcal/mol

reactant: COC(C)(C)C(=C=CN)C=O
product: COC(C)(C)/C(C=O)=C/C=N
reaction energy: -12.5 ± 0.8 kcal/mol


reactant: CC(O)C(C=O)C=O
product: CC=O.O=C/C=C/O
reaction energy: +16.4 ± 0.3 kcal/mol

reactant: CC(O)C(C=O)C=O
product: CC(O)/C(C=O)=C\O
reaction energy: -0.3 ± 0.3 kcal/mol

reactant: CC(O)C(C=O)C=O
product: C[C@@H]1O[C@H](O)[C@H]1C=O
reaction energy: +10.4 ± 0.3 kcal/mol

reactant: CC(O)C(C=O)C=O
product: CC(O)/C(C=O)=C/O
reaction energy: -3.5 ± 0.3 kcal/mol

reactant: CC(O)C(C=O)C=O
product: CC(O)O/C=C\C=O
reaction energy: +5.6 ± 0.3 kcal/mol

reactant: CC(O)C(C=O)C=O
product: C=CC(C=O)C=O.O
reaction energy: +18.2 ± 0.3 kcal/mol


reactant: CCOC=S.NC1(Br)CSN1
product: CCO[C@@H](S)N[C@@]1(Br)CSN1
reaction energy: -4.2 ± 0.8 kcal/mol


reactant: C=C1O[C@@H]2C[C@H]12.CC(O)C(Cl)Cl
product: C[C@@H](OC[C@@H]1O[C@@H]2C[C@H]12)C(Cl)Cl
reaction energy: -5.9 ± 0.8 kcal/mol